Lowest calculated barriers found (gas phase, no zero-point energy; relative to separate molecules; products apart, ions in contact; closed-shell steps only; machine-learned potential)

From CC/C=C\SC(C)C
→ C=CC.CCCC=S: energy change 25 ± 1 kcal/mol, barrier 50 ± 1 kcal/mol  (loss of propene)
→ CC(C)SCC1CC1: energy change 9 ± 1 kcal/mol, barrier 88 ± 2 kcal/mol

From O=NC1(O)CC(=O)SC1=O
→ O=NC1(O)SC(=O)CC1=O: energy change 9 ± 1 kcal/mol, barrier 33 ± 2 kcal/mol
→ N=O.O=C1C=C(O)C(=O)S1: energy change 18 ± 1 kcal/mol, barrier 40 ± 1 kcal/mol
→ N=O.O=C1CC(=O)C(=O)S1: energy change 24 ± 1 kcal/mol, barrier 41 ± 1 kcal/mol
→ O=C=CC(O)(N=O)C(=O)S: energy change 29 ± 1 kcal/mol, barrier 56 ± 1 kcal/mol
→ O=NC1(O)CC(=S)OC1=O: energy change 10 ± 1 kcal/mol, barrier 71 ± 1 kcal/mol  ([1,3] shift of a group)
→ O=NC1(O)C=C(O)SC1=O: energy change 17 ± 1 kcal/mol, barrier 75 ± 1 kcal/mol  ([1,3] hydrogen shift)

From CC1C=C1N(C)C
→ C=CC(=C)N(C)C: energy change -30 ± 1 kcal/mol, barrier 70 ± 1 kcal/mol

From CC1=C(C)COCC(S)=C1
→ CC1=CC(S)=COCC1C: energy change -5 ± 1 kcal/mol, barrier 32 ± 1 kcal/mol  ([1,5] hydrogen shift)
→ C=C(S)/C=C(/C)C1(C)CO1: energy change 19 ± 1 kcal/mol, barrier 56 ± 1 kcal/mol  ([1,5] shift of a group)
→ C=C(C)C(C)/C=C(/S)C=O: energy change -1 ± 1 kcal/mol, barrier 57 ± 1 kcal/mol

From N[C@]12NO[C@H]1[C@H]2Cl
→ [Cl-].[NH2+]=c1cco[nH]1: energy change -47 ± 1 kcal/mol, barrier 6 ± 1 kcal/mol  (loss of chloride)
→ Cl.N=c1cco[nH]1: energy change -37 ± 1 kcal/mol, barrier 6 ± 1 kcal/mol  (loss of hydrogen chloride)

From C=C1COPC1(N)O
→ C=C1COPC1=O.N: energy change 6 ± 1 kcal/mol, barrier 38 ± 1 kcal/mol  (loss of ammonia)
→ C=C1CO[P-]C1([NH3+])O: energy change 43 ± 1 kcal/mol, barrier 51 ± 1 kcal/mol  ([1,3] hydrogen shift)
→ C=C1COP=C1N.O: energy change 1 ± 1 kcal/mol, barrier 52 ± 1 kcal/mol  (loss of water)
→ C=C1COPC1=N.O: energy change 9 ± 1 kcal/mol, barrier 52 ± 1 kcal/mol  (loss of water)
→ C=CCOPC(N)=O: energy change -8 ± 1 kcal/mol, barrier 65 ± 1 kcal/mol
→ C[C@]12COP[C@@]1(N)O2: energy change 6 ± 1 kcal/mol, barrier 65 ± 1 kcal/mol

From C/C=C(\C(=O)CC)C(C)C
→ C=C/C(=C(\O)CC)C(C)C: energy change 10 ± 1 kcal/mol, barrier 34 ± 1 kcal/mol  ([1,5] hydrogen shift)
→ C/C=C(O)/C(=C\C)C(C)C: energy change 11 ± 1 kcal/mol, barrier 71 ± 1 kcal/mol  ([1,3] hydrogen shift)
→ C=CC(=C=O)C(C)C.CC: energy change 26 ± 1 kcal/mol, barrier 82 ± 1 kcal/mol  (loss of ethane)

From CN(C)/C=N/S
→ CN(C)/C=[NH+]/[S-]: energy change 8 ± 1 kcal/mol, barrier 47 ± 1 kcal/mol  ([1,2] hydrogen shift)
→ CN(C)CN=S: energy change 26 ± 2 kcal/mol, barrier 71 ± 2 kcal/mol  ([1,3] hydrogen shift)
→ C/N=C/N(C)S: energy change 1 ± 1 kcal/mol, barrier 72 ± 1 kcal/mol  ([1,3] shift of a group)
→ CNC.N#CS: energy change 7 ± 1 kcal/mol, barrier 101 ± 2 kcal/mol  (loss of dimethylamine)

From C=NC1CC=C1C=O
→ C=C/C(C=O)=C/N=C: energy change -12 ± 1 kcal/mol, barrier 32 ± 1 kcal/mol  (ring opening)
→ C=C/C(C=O)=C\N=C: energy change -13 ± 1 kcal/mol, barrier 36 ± 1 kcal/mol  (ring opening)
→ C#N.O=CC1=CCC1: energy change 2 ± 1 kcal/mol, barrier 49 ± 1 kcal/mol  (loss of hydrogen cyanide)
→ C1=CC/C=N/COC=1: energy change 27 ± 1 kcal/mol, barrier 53 ± 1 kcal/mol  ([3,3] sigmatropic shift)
→ C=[NH+]C1C=C/C1=C/[O-]: energy change 37 ± 1 kcal/mol, barrier 60 ± 1 kcal/mol  ([1,3] hydrogen shift)
→ C/N=C/CC=C=C=O: energy change 6 ± 1 kcal/mol, barrier 60 ± 2 kcal/mol
→ C=NC1C=C/C1=C/O: energy change 8 ± 1 kcal/mol, barrier 80 ± 1 kcal/mol  ([1,5] hydrogen shift)

From CC/C=C/C=C(/N)F
→ CC[C@H]1C=C[C@@]1(N)F: energy change 9 ± 1 kcal/mol, barrier 47 ± 1 kcal/mol  (ring closure (ring of 4))
→ CC/C=C/C=C=N.F: energy change 21 ± 1 kcal/mol, barrier 58 ± 1 kcal/mol  (loss of hydrogen fluoride)
→ CC/C=C/CC(=N)F: energy change -5 ± 1 kcal/mol, barrier 64 ± 1 kcal/mol  ([1,3] hydrogen shift)
→ C/C=C/C=C\C(N)F: energy change 0 ± 1 kcal/mol, barrier 77 ± 1 kcal/mol  ([1,5] hydrogen shift)
→ NC(F)/C=C\C1CC1: energy change 12 ± 1 kcal/mol, barrier 82 ± 1 kcal/mol

From C=C(O)BOC.O=Cc1cccs1
→ CO[BH-]1OC=C2SC=CC2CC1=[OH+]: energy change 0 ± 1 kcal/mol, barrier 19 ± 1 kcal/mol  ([4+3] cycloaddition)
→ CO/[BH-]=C(\O)CC1C=CC(C=O)=[S+]1: energy change 27 ± 2 kcal/mol, barrier 31 ± 2 kcal/mol  (addition)
→ C=C(O)B(OC)C1(C=O)C=CCS1: energy change -3 ± 1 kcal/mol, barrier 49 ± 1 kcal/mol  (addition)
→ C=C(BOC)O[C@H]1C=CS[C@@H]1C=O: energy change 13 ± 1 kcal/mol, barrier 60 ± 1 kcal/mol  (addition)
→ C=C(O)B(OC)O/C=C1/CC=CS1: energy change -27 ± 1 kcal/mol, barrier 64 ± 1 kcal/mol  (addition)

From C[C@]1(O)SCC[C@@H]2O[C@@H]21
→ CC(=O)[C@H]1O[C@H]1CCS: energy change 8 ± 1 kcal/mol, barrier 49 ± 1 kcal/mol
→ CC1(O)SCCCC1=O: energy change -26 ± 1 kcal/mol, barrier 64 ± 2 kcal/mol
→ C[C@]1(O)SCC=C[C@@H]1O: energy change -12 ± 1 kcal/mol, barrier 65 ± 1 kcal/mol
→ C=C[C@@H]1O[C@@H]1[C@@](C)(O)S: energy change 21 ± 1 kcal/mol, barrier 79 ± 1 kcal/mol
→ CC1=COC(O)CCS1: energy change -7 ± 1 kcal/mol, barrier 90 ± 1 kcal/mol
→ C.O=C1SCC[C@@H]2O[C@H]12: energy change 4 ± 1 kcal/mol, barrier 95 ± 1 kcal/mol  (loss of methane)